[R]C1C=COC=C1: calculated barriers against R (gas phase, electronic energies; closed-shell steps only; lowest routes found)

R = phenyl: C1=CC(c2ccccc2)C=CO1 → C=C/C(=C\C=O)c1ccccc1

R,barrier / kcal/mol,reaction energy / kcal/mol
methylthio,104.3 ± 0.6,5.0 ± 0.6
carboxymethyl,106.0 ± 0.4,5.4 ± 0.4
trifluoromethoxy,111.4 ± 0.8,8.6 ± 0.8
fluoromethyl,104.7 ± 0.6,5.8 ± 0.6
phenyl,100.8 ± 0.5,3.4 ± 0.5
methyl,104.4 ± 0.3,2.1 ± 0.3
2-thienyl,100.0 ± 0.8,2.3 ± 0.8
oxiranyl,106.6 ± 0.4,4.2 ± 0.4
4-fluorophenyl,101.3 ± 0.9,3.6 ± 0.9
4-aminophenyl,100.5 ± 0.9,2.6 ± 0.9
cyanomethyl,107.8 ± 0.6,6.3 ± 0.7
aminomethyl,105.7 ± 0.6,5.5 ± 0.6
tert-butyl,103.5 ± 0.4,5.9 ± 0.4
cyclopropyl,104.3 ± 0.4,3.0 ± 0.4